Calculated start, saddle point and product (electronic energies, gas phase; from a machine-learned potential, ±6 kJ/mol)

C=[O+]C.Sc1ccccn1 → SC1=CC=CC2COC[NH+]12

Reactant (Å):
C -1.954 -0.798 0.148
C -0.953 -1.717 -0.195
C 0.305 -1.570 0.387
N 0.628 -0.567 1.214
C -0.329 0.311 1.513
C -1.641 0.233 1.003
S 0.066 1.640 2.578
H -2.956 -0.900 -0.247
H -1.161 -2.566 -0.832
H 1.088 -2.293 0.195
H -2.383 0.960 1.303
H 1.280 1.162 2.881
C 0.336 -0.165 -1.878
O 0.337 0.993 -1.403
C 1.576 1.550 -0.831
H -0.562 -0.469 -2.396
H 1.246 -0.756 -1.904
H 1.969 2.218 -1.589
H 1.268 2.090 0.056
H 2.253 0.738 -0.591

Transition state (Å), 139 kJ/mol above it:
C -2.221 -0.551 0.382
C -1.336 -1.220 -0.396
C 0.114 -1.079 -0.177
N 0.543 -0.057 0.755
C -0.382 0.634 1.450
C -1.740 0.344 1.364
S 0.155 1.944 2.458
H -3.285 -0.702 0.274
H -1.663 -1.895 -1.175
H 0.517 -2.032 0.188
H -2.419 0.804 2.069
H 1.414 1.500 2.576
C 0.932 -0.886 -1.519
O 0.808 0.448 -1.913
C 1.508 1.285 -1.117
H 0.512 -1.517 -2.294
H 1.973 -1.144 -1.323
H 1.198 2.316 -1.225
H 1.200 0.812 0.088
H 2.581 1.091 -1.055

Product (Å), at -60 kJ/mol:
C -2.055 -0.504 0.299
C -1.218 -1.237 -0.437
C 0.267 -1.094 -0.351
N 0.674 0.214 0.315
C -0.257 0.819 1.297
C -1.546 0.481 1.246
S 0.435 2.108 2.259
H -3.123 -0.645 0.227
H -1.580 -1.995 -1.118
H 0.711 -1.912 0.218
H -2.222 0.959 1.940
H 1.173 1.326 3.064
C 0.925 -0.905 -1.720
O 0.653 0.457 -1.996
C 1.017 1.161 -0.875
H 0.477 -1.516 -2.496
H 2.003 -1.089 -1.674
H 0.439 2.073 -0.785
H 1.547 0.048 0.812
H 2.090 1.349 -0.811

Bond lengths, start to saddle to product (Å; atoms in order): C15–H19 1.08, 1.33, 2.09; C3–C13 2.67, 1.58, 1.53; N4–C15 3.09, 2.50, 1.56; N4–H19 2.97, 1.28, 1.02